Reactions found by calculation (electronic energies, gas phase; from a machine-learned potential, ±0.7 kcal/mol)

C[CH:1]1C=C(OC(=O)C#N)[S:2]1>>C/[CH:1]=C/C(OC(=O)C#N)=[S:2]
broken C1–S2
barrier 23.9 kcal/mol; energy change -7.6 kcal/mol

C[CH:1]1C=C(OC(=O)C#N)[S:2]1>>C/[CH:1]=C\C(OC(=O)C#N)=[S:2]
broken C1–S2
barrier 31.1 kcal/mol; energy change -4.0 kcal/mol

CC1C=[C:1]([O:2][C:3](=O)C#N)[S:4]1>>CC(C=[C:1]=[O:2])[S:4][C:3](=O)C#N
broken C1–S4, O2–C3; formed C3–S4
barrier 55.4 kcal/mol; energy change -8.4 kcal/mol